Computed activation energies (gas phase, electronic energies; closed-shell steps only; ±0.8 kcal/mol)

Reactions of C#CC(=C=C)OC(=O)ONC
1. C#CC(=C=C)OC(=O)O.C=N; barrier 40.1 kcal/mol
2. C=C=C=C=COC(=O)ONC; barrier 45.2 kcal/mol